Loss of hydrogen chloride, calculated barrier (gas phase, electronic energies; closed-shell steps only)

barrier in kcal/mol
CC(C#CSCCl)OOCl>>CC(=C=C=[S+]CCl)O[O-].Cl  29.7 ± 2.2
O=C[C@]1(Cl)NC[C@@H]1Cl>>Cl.O=CC1=NCC1Cl  31.8 ± 0.6
CCCC(=C=N)CCl>>C=C(C#N)CCC.Cl  33.2 ± 0.6
NBOC1(Cl)CN1>>Cl.NBOC1=NC1  37.3 ± 0.5
CCN(CC)CC(O)Cl>>CCN(/C=C/O)CC.Cl  47.2 ± 0.6
CC(C)(Cl)CCS>>CC(C)=CCS.Cl  51.1 ± 0.5
CC(C)NCl>>CC(C)=N.Cl  52.0 ± 0.4
C/N=C\C(Cl)CCl>>C=N/C=C/CCl.Cl  52.3 ± 0.5
C[C@]1(Cl)C(=O)C[C@@H]1[SiH3]>>CC1=C([SiH3])CC1=O.Cl  54.8 ± 0.6
C=CCC(Cl)C(=O)Cl>>Cl.O=C1C=CCC1Cl  55.5 ± 0.6
[SiH3][C@H](Cl)O[C@@H]1CS1>>Cl.[SiH2]=COC1CS1  57.2 ± 0.5
CC(C)NCl>>CC1CN1.Cl  57.5 ± 0.4
CC(O)CCCl>>C=CC(C)O.Cl  61.7 ± 0.4
CC[C@H](/C=C(\C)Cl)[C@H](O)F>>CC#C[C@@H](CC)[C@H](O)F.Cl  67.9 ± 0.7
CCN(C)C(C)(N)Cl>>C=C(N)N(C)CC.Cl  76.7 ± 0.6